Easiest reactions found, calculated (gas phase, no zero-point energy; machine-learned potential)

**CN/C(N)=C(/C)OS**
  C[N-]/C([NH3+])=C(/C)OS   reaction energy 47.7 ± 0.6 kcal/mol, Ea = 54.6 ± 0.6 kcal/mol

**N#CC1=C(N=S)COC1=S**
  S=C1OCC2=NSN=C=C12   reaction energy 19.1 ± 2.1 kcal/mol, Ea = 20.7 ± 2.1 kcal/mol
  N#Cc1c(N=[SH+])coc1[S-]   reaction energy 5.0 ± 2.1 kcal/mol, Ea = 41.9 ± 2.2 kcal/mol
  N#Cc1c(N=S)coc1S   reaction energy -2.5 ± 2.1 kcal/mol, Ea = 75.7 ± 2.1 kcal/mol

**FC1=CC=NCS1**
  C=N/C=C\C(F)=S   reaction energy 15.1 ± 0.5 kcal/mol, Ea = 20.1 ± 0.5 kcal/mol
  FC1C=CN=CS1   reaction energy -4.0 ± 0.5 kcal/mol, Ea = 49.4 ± 0.5 kcal/mol
  F[C@@]12C[C@@H]1N=CS2   reaction energy 8.8 ± 0.5 kcal/mol, Ea = 51.1 ± 0.5 kcal/mol